Addition, calculated reaction energy (gas phase, electronic energies; relative to separate molecules; closed-shell steps only; ±0.8 kcal/mol)

(reaction energy; kcal/mol)
C=C1CC(N)=N1.CC1(P)CCC1 → C=C1CC(N)N1PC1(C)CCC1: -23.0
CC(C)/N=C\F.CS[C@H]1C[C@@H]1N → CS[C@H]1C[C@@H]1N[C@@H](F)NC(C)C: -18.2
C#C/C(O)=C/C.CC(CS)SCl → C=C=C(O)[C@H](C)SC[C@@H](C)SCl: -20.6
C/N=N/C=N\O.OC1NC=C1Cl → C=NN(/C=N\O)[C@]1(Cl)CN[C@@H]1O: -32.7
COC(=O)OP1OO1.NN=C=S → COC(O)(NN=C=S)OP1OO1: -0.4
C=C(C)C(C)=N.CC(C)(S)Br → CC(=N)[C@H](C)CC[C@@](C)(S)Br: -19.3
C=CC(Cl)PO.CNSC(F)=S → C[C@H]([C@@H](Cl)PO)N(C)SC(F)=S: -16.2
C=NC1=NC1.CBCC(O)Cl → CBCC(O)(Cl)C/N=C1/CN1: -26.3
CC(Cl)C1=CNO1.N#CN=C=O → C[C@H](Cl)[C@]1(/C(O)=N\C#N)C=NO1: -22.8
C=CC(=S)C=N.CC(N)PO → C=C[C@H](C=N)SN[C@@H](C)PO: -3.3
CC(Cl)C1=CNO1.N#CN=C=O → CC(Cl)C1=CN(/C(O)=N\C#N)O1: -12.5
C=C(C)C(C)=N.CC(C)(S)Br → CC(=N)C(C)(C)SC(C)(C)Br: -18.1
C1=NCCC1.O=C/C=C\F → O=CC(CF)N1C=CCC1: -10.2
C=C=C/C=C/C.CC1(O)CN1F → C=C(/C=C\CC)OC1(C)CN1F: -26.5
CC1(O)CN2SN21.O=C1NNC(=S)O1 → O[C@]1(C[C@]2(O)NNC(=S)O2)CN2SN21: -3.0
N#CC#COO.Nc1ncn(O)n1 → N=C=C=C(Nc1ncn(O)n1)OO: -15.5
C/C(F)=C\O.C=CCP → C=C(F)[C@H](O)[C@H](C)CP: -23.7
C/C(F)=C(\N)Cl.NC1NN=CO1 → C[C@](F)(C(=N)Cl)[C@H]1NN[C@@H](N)O1: -15.8
N=CC#CCS.NC1C=C(F)C1 → N=C=C=C(CS)[C@H]1[C@@H](N)C[C@@H]1F: -25.3
CC(=O)C(F)Br.N=C=C=CO → C=C(OC(=C=N)CO)C(F)Br: -2.2
N#CC#COO.Nc1ncn(O)n1 → N=C(C#COO)Nc1ncn(O)n1: -9.2
CC(F)C(O)=S.OC/C=C(/F)Br → C[C@H](F)C(=O)S[C@H](CO)[C@H](F)Br: -31.8
C=CC(=S)C=N.CC(N)PO → C/C=C(/C=N)SNC(C)PO: -12.9
C=CC=C=S.Cc1n[nH][nH]c1=N → CC1(CCC=C=S)N=NNC1=N: -27.4
C=CC=C=S.Cc1n[nH][nH]c1=N → C[C@H](C=C=S)[C@]1(C)N=NNC1=N: -28.0